[R]COC(=O)OC with cyanide (substitution at carbon): computed barriers against R (gas phase, no zero-point energy; relative to the pair in contact; products in contact; closed-shell steps only; lowest routes found; ±0.7 kcal/mol)

R = dimethylamino: COC(=O)OCN(C)C.[C-]#N → CC#N.CN(C)COC(=O)[O-]

R,barrier / kcal/mol,reaction energy / kcal/mol
silyl,14.1,-37.6
trifluoromethoxy,14.7,-40.6
isopropyl,16.7,-33.9
allyl,17.3,-33.4
amino,19.5,-31.3
fluoromethyl,56.3,-38.9
chloromethyl,58.0,-37.8
trifluoromethyl,58.5,-38.6
ethyl,60.6,-33.7
methylthio,61.2,-35.3
difluoromethyl,61.5,-34.1
dimethylamino,63.1,-32.3